Computed reactions, easiest found (gas phase, electronic energies; relative to separate molecules; ±0.8 kcal/mol)

# C/C=C(/O)CF.CC(S)SC#N

| product | reaction energy (kcal/mol) | barrier (kcal/mol) | kind |
|---|---|---|---|
| C[C@@H](S)SC(=N)[C@H](C)/C(O)=C/F | -13 | 31 | addition |
| C[C@@H](S)S/C=N/[C@H](C)C(=O)CF | -15 | 38 | addition |
| C[C@H](/N=C/S[C@@H](C)S)/C(O)=C\F | -6 | 44 | addition |